Calculated relative energies of isomers, kcal/mol (gas phase, electronic energies; best shapes found; machine-learned potential)

[O-]C1=C(F)C[S+]=C1 < O=C(F)CS1#CC=1 < FC12CSC=C1O2
0.0, 26.2 ± 2.1, 36.2 ± 2.1

---

CC1=C(C)C(C)C=C1 < CC1=CC=CC1(C)C < C=C1C=CCC1(C)C < C[C@]12CC=C[C@@]1(C)C2 < C[C@H]1C=C[C@@H]2C[C@]12C
0.0, 1.1 ± 0.3, 2.3 ± 0.3, 11.6 ± 0.3, 13.1 ± 0.3

---

CC#CN/C(C)=C(\C)C(=N)F < CC#C/N=C(C)/C(C)=C(/N)F < C=C(N=C=CC)/C(C)=C(/N)F
0.0, 1.9 ± 0.8, 3.6 ± 0.8

---

C=C1CCB(C=O)N1 < CC1=NB(C=O)CC1 < CC12CC[B-]1(C#[O+])N2
0.0, 14.3 ± 0.6, 38.5 ± 0.6

---

NOC(F)C1=CNCC1 < F[C@H]1ON[C@@H]2NCC[C@H]21 < N=CC1(C(F)ON)CC1
0.0, 2.8 ± 0.6, 12.4 ± 0.6

---

C=C(/C=[NH+]/C(C)=O)C(C)=O < C=C=C/[NH+]=C(/C)OC(C)=O < C#CCO/C(C)=[NH+]\C(C)=O < C=C=C[NH+](C(C)=O)C(C)=O
0.0, 19.7 ± 0.7, 34.0 ± 0.7, 42.7 ± 0.7